Calculated relative energies of isomers, kcal/mol (gas phase, electronic energies; best shapes found; machine-learned potential, ±0.6 kcal/mol)

CCC(C)(C=O)CF < CC/C(=C/OC)CF < CO[C@H]1CC[C@@H]1CF
0, 20, 23